Easiest reactions found, calculated (electronic energies, gas phase; products apart; closed-shell steps only)

{"reactant": "CO[C@H](F)O[C@H](N)Br", "reactions_kcal_mol": [{"product": "COC(F)Br.NC=O", "barrier": 28.3, "reaction_energy": 4.6, "error": 0.7}]}

---

{"reactant": "SC1=C2OC12", "reactions_kcal_mol": [{"product": "O=CC1=[SH]#C1", "barrier": 2.1, "reaction_energy": -23.9, "error": 0.4}, {"product": "C#CS.[C-]#[O+]", "barrier": 22.6, "reaction_energy": -62.7, "error": 0.4, "type": "loss of carbon monoxide"}]}

---

{"reactant": "CC1C=CCC1(C)C", "reactions_kcal_mol": [{"product": "C[C@H]1[C@@H]2CC[C@@]1(C)C2", "barrier": 77.5, "reaction_energy": 10.5, "error": 2.0}]}